Easiest reactions found, calculated (electronic energies, gas phase; reactants and products apart; closed-shell steps only; from a machine-learned potential)

Reactions of C=C(C)C(N)/C(Cl)=C/N
- C[C@H]1C[C@H](N)C(Cl)=C1N: Ea = 66.3 ± 0.7 kcal/mol   ΔE = -20.5 ± 0.6 kcal/mol
- C=C(C)C=N.N/C=C\Cl: Ea = 85.5 ± 0.7 kcal/mol   ΔE = 16.8 ± 0.6 kcal/mol

Reactions of C[C@]1(NS)C[C@H]1C=O
- C/C(C/C=C\O)=N\S: Ea = 13.5 ± 0.6 kcal/mol   ΔE = -7.3 ± 0.6 kcal/mol
- C/C(CCC=O)=N\S: Ea = 43.8 ± 0.6 kcal/mol   ΔE = -13.3 ± 0.6 kcal/mol
- C[C@]12C[C@H]1[C@H](O)SN2: Ea = 55.5 ± 0.6 kcal/mol   ΔE = 0.8 ± 0.6 kcal/mol
- C=C(C/C=C/O)NS: Ea = 57.8 ± 0.6 kcal/mol   ΔE = 4.0 ± 0.6 kcal/mol
- CC(C)(C=C=O)NS: Ea = 64.3 ± 0.6 kcal/mol   ΔE = -3.0 ± 0.6 kcal/mol

Reactions of C=CC(=N)Cl
- C=CC#N.Cl: Ea = 41.4 ± 0.3 kcal/mol   ΔE = 5.5 ± 0.3 kcal/mol
- N=C=CCCl: Ea = 49.6 ± 0.3 kcal/mol   ΔE = 13.6 ± 0.3 kcal/mol
- ClC1=CCN1: Ea = 52.9 ± 0.4 kcal/mol   ΔE = 24.5 ± 0.3 kcal/mol
- C=C=C=N.Cl: Ea = 54.1 ± 0.4 kcal/mol   ΔE = 45.2 ± 0.4 kcal/mol
- CC1N=C1Cl: Ea = 80.1 ± 2.1 kcal/mol   ΔE = 28.5 ± 0.4 kcal/mol
- C=C/C=N\Cl: Ea = 92.6 ± 0.4 kcal/mol   ΔE = 26.2 ± 0.3 kcal/mol
- C=C.N#CCl: Ea = 104.1 ± 0.3 kcal/mol   ΔE = 26.5 ± 0.4 kcal/mol

Reactions of CC(C)(C)[O+]1CC1CCl
- CC(C)(C)OC1C[Cl+]C1: Ea = 25.4 ± 0.6 kcal/mol   ΔE = 14.4 ± 0.6 kcal/mol
- C/C(CCl)=[O+]\C(C)(C)C: Ea = 36.5 ± 0.6 kcal/mol   ΔE = -24.2 ± 0.6 kcal/mol

Reactions of S=C(Cl)C1C=NC1(Cl)Cl
- S=C(Cl)/C=C/N=C(Cl)Cl: Ea = 28.6 ± 0.6 kcal/mol   ΔE = -14.7 ± 0.6 kcal/mol
- Cl.S=C=C1C=NC1(Cl)Cl: Ea = 51.1 ± 0.6 kcal/mol   ΔE = 22.5 ± 0.6 kcal/mol
- ClC1=CC(Cl)(Cl)N=CS1: Ea = 54.4 ± 0.6 kcal/mol   ΔE = -22.8 ± 0.6 kcal/mol
- S/C(Cl)=C1/C=NC1(Cl)Cl: Ea = 57.7 ± 0.6 kcal/mol   ΔE = 3.4 ± 0.6 kcal/mol
- Cl.S=C(Cl)C1=C(Cl)N=C1: Ea = 60.4 ± 0.7 kcal/mol   ΔE = 39.2 ± 0.6 kcal/mol

Reactions of CN(C)C1=CC1.ClC=C(Cl)Cl
- C[N+]1(C)[C-]2C[C@H]2C(Cl)(Cl)[C@H]1Cl: Ea = 21.7 ± 0.8 kcal/mol   ΔE = -2.5 ± 0.8 kcal/mol
- C[NH+](C)[C-]1CC1C(Cl)=C(Cl)Cl: Ea = 51.0 ± 0.8 kcal/mol   ΔE = 4.3 ± 0.8 kcal/mol